[1,3] hydrogen shift, calculated barrier and reaction energy (electronic energies, gas phase; closed-shell steps only; ±2 kJ/mol)

barrier, reaction energy in kJ/mol
C/C=C(/S)NCF | CC/C(S)=N/CF | 273 | -20
CC(C)CC(=O)NO | CC(C)/C=C(\[O-])[NH2+]O | 310 | 153
O=CC([O-])F | O=[C-]C(O)F | 176 | 135
C=C(C)CC(=O)NO | C=C(C)/C=C(/O)NO | 275 | 90
CCC(S)(/C=C/N)NC | CCC([S-])(/C=C/N)[NH2+]C | 115 | 61
C=C/C=C(\C)C(O)=S | C=C/C=C(\C)C(=O)S | 119 | -4